Easiest reactions found, calculated (electronic energies, gas phase; relative to separate molecules; products apart, ions in contact; closed-shell steps only; from a machine-learned potential)

Start: C1N[C@@H]2S[C@@H]2O1.[O-]C12C#S1=[N+]2Br
* O=C1N(Br)S[C@]12S[C@@H]1OCN[C@@H]12, Ea = -12 ± 4 kJ/mol; reaction energy -336 ± 4 kJ/mol
* [O-]C1=C([NH+]2COC3SC32)SN1Br, Ea = 1 ± 4 kJ/mol; reaction energy -98 ± 4 kJ/mol
* O=C1C([C@H]2OCN[C@@H]2[S-])=[S+]N1Br, Ea = 62 ± 4 kJ/mol; reaction energy -132 ± 9 kJ/mol
Start: N#CC(=S)C1(Cl)CCO1
* N#C[C@@]12OCC[C@]1(Cl)S2, Ea = 191 ± 3 kJ/mol; reaction energy -69 ± 3 kJ/mol
* Cl.N#CC(=S)C1=CCO1, Ea = 194 ± 3 kJ/mol; reaction energy +82 ± 3 kJ/mol
* N#CC1=C(Cl)CCOS1, Ea = 202 ± 9 kJ/mol; reaction energy -53 ± 3 kJ/mol
* C=C.N#CC(=S)C(=O)Cl, Ea = 256 ± 3 kJ/mol; reaction energy +33 ± 3 kJ/mol
* N#CC(S)(Cl)C1=CCO1, Ea = 386 ± 3 kJ/mol; reaction energy +61 ± 3 kJ/mol
Start: CC(S)(Cl)C(C)(C)CCl
* C[C-]([SH+]Cl)C(C)(C)CCl, Ea = 160 ± 3 kJ/mol; reaction energy +118 ± 3 kJ/mol
* C=C(S)C(C)(C)CCl.Cl, Ea = 163 ± 3 kJ/mol; reaction energy +64 ± 3 kJ/mol
* CC(=S)C(C)(C)CCl.Cl, Ea = 165 ± 3 kJ/mol; reaction energy +46 ± 3 kJ/mol
* CC[C@@](C)(Cl)[C@@](C)(S)Cl, Ea = 259 ± 3 kJ/mol; reaction energy -4 ± 3 kJ/mol
* C=C(Cl)C(C)(C)CCl.S, Ea = 282 ± 9 kJ/mol; reaction energy +72 ± 3 kJ/mol
* CC(C)(Cl)CC(C)(S)Cl, Ea = 301 ± 3 kJ/mol; reaction energy -9 ± 3 kJ/mol
* CC(=S)Cl.CC(C)CCl, Ea = 325 ± 3 kJ/mol; reaction energy +65 ± 3 kJ/mol
* C.CC(C)(CCl)C(=S)Cl, Ea = 351 ± 9 kJ/mol; reaction energy +56 ± 3 kJ/mol
Start: CON(C)C1=NOC=C=C1
* C#CC=O.CON(C)C#N, Ea = 55 ± 3 kJ/mol; reaction energy -107 ± 3 kJ/mol
* C#C/C=C(\N=O)N(C)OC, Ea = 104 ± 3 kJ/mol; reaction energy +16 ± 3 kJ/mol
* C/N=C1/C=C=CON1.C=O, Ea = 182 ± 3 kJ/mol; reaction energy -28 ± 3 kJ/mol
Start: C#CN(NC)C(C)C
* C=C=NC(C)C.C=N, Ea = 145 ± 2 kJ/mol; reaction energy -79 ± 2 kJ/mol
* C=C=NNC.C=CC, Ea = 221 ± 2 kJ/mol; reaction energy +26 ± 2 kJ/mol
* CC(C)N1[C-]=C[NH+]1C, Ea = 238 ± 2 kJ/mol; reaction energy +194 ± 2 kJ/mol
* C#CN=C(C)C.CN, Ea = 312 ± 3 kJ/mol; reaction energy -46 ± 2 kJ/mol
Start: O[C@@H](Cl)[SiH2][C@@H](O)CF
* C=CO.OC(Cl)[SiH2]F, Ea = 148 ± 2 kJ/mol; reaction energy -93 ± 2 kJ/mol
* O[C@@H](CF)[C@@H](O)[SiH2]Cl, Ea = 166 ± 2 kJ/mol; reaction energy -130 ± 2 kJ/mol
* Cl.O=C[SiH2]C(O)CF, Ea = 175 ± 2 kJ/mol; reaction energy +78 ± 2 kJ/mol
* OC[Si@H](Cl)[C@@H](O)CF, Ea = 176 ± 2 kJ/mol; reaction energy -132 ± 2 kJ/mol
* Cl.O/C=[SiH]\C(O)CF, Ea = 271 ± 2 kJ/mol; reaction energy +170 ± 2 kJ/mol
* O[C@@H](Cl)[Si@@H]1O[C@H]1CF.[H][H], Ea = 274 ± 2 kJ/mol; reaction energy +111 ± 2 kJ/mol
* O[C@@H](CF)[Si@H]1O[C@H]1Cl.[H][H], Ea = 291 ± 2 kJ/mol; reaction energy +112 ± 2 kJ/mol
* O.OC(Cl)[SiH2]/C=C/F, Ea = 313 ± 2 kJ/mol; reaction energy +40 ± 2 kJ/mol
Start: CCC(=O)O/C=C/N
* CCC(=O)C(N)C=O, Ea = 237 ± 2 kJ/mol; reaction energy +5 ± 2 kJ/mol
* CCC(=O)OCC=N, Ea = 270 ± 2 kJ/mol; reaction energy -11 ± 2 kJ/mol
* CC=C=O.NCC=O, Ea = 296 ± 2 kJ/mol; reaction energy +131 ± 2 kJ/mol
* CC=C=O.N/C=C/O, Ea = 320 ± 2 kJ/mol; reaction energy +170 ± 2 kJ/mol
Start: FCC1=CCO1
* C=CC(=O)CF, Ea = 111 ± 2 kJ/mol; reaction energy -115 ± 2 kJ/mol
* FCC1=[O+][CH-]C1, Ea = 262 ± 2 kJ/mol; reaction energy +174 ± 2 kJ/mol
* C#CCF.C=O, Ea = 328 ± 2 kJ/mol; reaction energy +91 ± 2 kJ/mol
* C=C1C=CO1.F, Ea = 331 ± 2 kJ/mol; reaction energy +44 ± 2 kJ/mol
* FC1=CCOC1, Ea = 385 ± 2 kJ/mol; reaction energy -86 ± 2 kJ/mol
Start: S/C=C1\C=CNO1
* N=C/C=C(\[O-])C=[SH+], Ea = 109 ± 9 kJ/mol; reaction energy +28 ± 9 kJ/mol
* [SH+]=CC1=CC[N-]O1, Ea = 253 ± 2 kJ/mol; reaction energy +166 ± 9 kJ/mol
* N=C1C/C(=C\S)O1, Ea = 262 ± 2 kJ/mol; reaction energy -107 ± 2 kJ/mol
* S=CC1C=CNO1, Ea = 273 ± 2 kJ/mol; reaction energy +44 ± 2 kJ/mol
* SCc1ccno1, Ea = 302 ± 2 kJ/mol; reaction energy -112 ± 2 kJ/mol
Start: C1NOC12CO2.CNC(C)(Br)Br
* C/N=C(\C)Br.C/[O+]=C1\CNO1.[Br-], Ea = 153 ± 4 kJ/mol; reaction energy -22 ± 4 kJ/mol
Start: C=C1B2C=C21.N=C(S)C(N)Cl
* N[C@@H](Cl)C(=S)NC[C@@H]1B2C=C21, Ea = 124 ± 3 kJ/mol; reaction energy -114 ± 3 kJ/mol
* N=C(SCC1=C2CB12)C(N)Cl, Ea = 218 ± 3 kJ/mol; reaction energy -113 ± 3 kJ/mol
Start: C=C(C)C1=CON1
* C=C(C)C(=N)C=O, Ea = 80 ± 9 kJ/mol; reaction energy -236 ± 2 kJ/mol
* C=C(C)C1[C]ON1, Ea = 258 ± 2 kJ/mol; reaction energy +166 ± 2 kJ/mol